Lowest calculated barriers found (gas phase, electronic energies; products apart; ±0.6 kcal/mol)

**C=C(Br)C(=N)C(N)F**

| product | barrier (kcal/mol) | reaction energy (kcal/mol) | kind |
|---|---|---|---|
| C=C(Br)C(=N)C=N.F | 47 | +15 | loss of hydrogen fluoride |
| [NH-]C1=C(Br)C[NH2+]C1F | 51 | +41 | ring closure (ring of 5) |
| Br.C#CC(=N)C(N)F | 77 | +33 | loss of hydrogen bromide |
| C=C(C(=N)Br)C(N)F | 100 | -3 |  |